Calculated relative energies of isomers, kcal/mol (gas phase, electronic energies; best shapes found)

CN1C=CC(=O)C1O < C/N=C/CC(=O)C=O < C/N=C/C=C(/O)C=O < C=[N+]=CC/C(O)=C\[O-]
0.0, 13.4 ± 0.6, 13.6 ± 0.6, 58.2 ± 2.1

C/C(N)=C(\N)C1=NNCN1 < CC(=N)C(=N)/C=N/NCN < CC(=N)C(N)=C=NNCN
0.0, 14.2 ± 0.7, 32.2 ± 0.7

NC(C(=O)NCCl)c1cccs1 < NC(/C(O)=N\CCl)c1cccs1 < N[C@@H]1C(=O)N(CCl)[C@H]2C=CS[C@H]12
0.0, 16.6 ± 0.8, 21.5 ± 0.8

C/N=C(\C)N(C)C#N < C/N=C(\C)CNC#N < CN=C=NCC(C)=N < CN(C#N)C1(C)CN1
0.0, 1.3 ± 0.6, 7.9 ± 0.6, 18.2 ± 0.6